Calculated relative energies of isomers, kcal/mol (gas phase, no zero-point energy; best shapes found; from a machine-learned potential, ±0.6 kcal/mol)

COCC1=C(C)C(=O)CO1  0.0
C=C1OCC(=O)C1(C)OC  9.8
C=C1OC=C(O)C1(C)OC  18.0
C#CC(C)(OC)C(=O)CO  35.0
C#COC/C(O)=C(/C)OC  61.2

CN(C#N)CC=O  0.0
CN(C#N)/C=C/O  7.6
CN1C(=N)C1C=O  24.0

C[C@@H]1CC(=S)CN[C@H]1S  0.0
CC1(C)C(=S)CNC1S  0.8
C[C@@]12C[C@]1(S)CN[C@H]2S  10.1
C[C@H]1C[C@]1(S)CNC=S  10.2
C[C@@]12C[C@]1(S)C[NH2+][C@H]2[S-]  28.0
CN[C@@H](S)[C@]1(C)CC1=S  38.0

CC1C=CP(C)CC1=C=O  0.0
C=C(O)C1=CC=CP(C)C1  0.3
CP1C[C@@H]2[C@H]3CC(=O)[C@]32C1  5.1
CP1C=CC2CC(O)=C2C1  11.4
C=C=C(O)C/C=C\C=P\C  42.4

C=CC1=CC(F)=CC(Cl)O1  0.0
C=CC=C=C(F)C(Cl)C=O  33.4
CC=C=C=C(F)C(Cl)C=O  39.5
C=CC1=C=C(F)C(Cl)CO1  46.2
C=CC1=C2[C@@H](F)[C@]2(Cl)CO1  54.8
FC/C=C1\C#CC(Cl)CO1  65.9

C=C1C[C@@H](C)NC[C@@H]1C  0.0
CC(CN)=C1CCCC1  2.0
C[C@@H](CN)[C@@H]1C=CCC1  4.1
C=C(/C=C/C)C(C)CN  15.8
C=CCC(=C)C(C)CN  20.1
C=C(C(C)CN)C1CC1  26.5